Calculated reactions, lowest barriers found (electronic energies, gas phase; products apart; closed-shell steps only; from a machine-learned potential)

product, barrier, reaction energy (kcal/mol)

Reactions of CC/C(C)=C1\C=CO1
CCC(C)=C=CC=O	27.9 ± 0.3	-15.8 ± 0.3
C=C(CC)C1=CCO1	73.8 ± 0.4	-2.4 ± 0.3
C/C=C(\C)C1=CCO1	82.0 ± 0.4	-4.4 ± 0.3
CC1(C2=CCO2)CC1	90.0 ± 0.3	5.9 ± 0.3

* * *

Reactions of C/C=C\N=C(\F)C1(Br)CN1
C=C/C=N\[C@H](F)[C@@]1(Br)CN1	39.3 ± 0.7	5.0 ± 0.7
C[C@H]1CN=C(F)[C@]2(Br)N[C@H]12	99.8 ± 0.7	-21.0 ± 0.7

* * *

Reactions of CCS[C@H](C)[C@H](O)Cl
CCSC(C)C=O.Cl	37.9 ± 0.6	11.4 ± 0.6
CCS/C(C)=C\O.Cl	41.2 ± 0.6	14.5 ± 0.6
C=CC(O)Cl.CCS	77.5 ± 0.6	27.3 ± 0.6
CCS/C(C)=C/Cl.O	78.5 ± 0.6	16.4 ± 0.6
C=C.C[C@@H](S)[C@H](O)Cl	79.2 ± 0.6	26.0 ± 0.6
CCSCC.O=CCl	93.7 ± 0.6	15.0 ± 0.6

* * *

Reactions of C#C/C(Cl)=N\C(F)=S
FC1=NC(Cl)=C=CS1	16.4 ± 0.6	2.6 ± 0.6
C#CC(F)(Cl)N=C=S	46.6 ± 0.6	-5.7 ± 0.6
FC=C=C(Cl)N=C=S	51.5 ± 0.6	-6.7 ± 0.6

* * *

Reactions of CCC(C=C=O)CNN
CCC1CNNC(=O)C1	45.6 ± 0.6	-35.4 ± 0.6
C=C.NNC/C=C\C=O	69.6 ± 0.6	26.4 ± 0.6
CCC(C=N)C=C=O.N	72.1 ± 0.6	-13.2 ± 0.6

* * *

Reactions of CC(=O)C1=C(C)S1
CC(=S)C(C)=C=O	34.2 ± 0.5	-29.9 ± 0.5
CC1=C=C(C)SO1	35.8 ± 2.1	13.6 ± 0.5
C=C1S/C1=C(\C)O	37.6 ± 0.5	0.2 ± 0.5
C=C1[SH+]/C1=C(/C)[O-]	59.5 ± 0.6	27.6 ± 0.5
C[C@H]1S[C@]12CC2=O	74.0 ± 2.1	6.0 ± 0.5

* * *

Reactions of N#CC#CCC=O
C=C=CC#N.[C-]#[O+]	45.3 ± 0.5	-1.2 ± 0.5
C=C=C(C#N)C=O	57.5 ± 0.5	-1.7 ± 0.5
N#Cc1ccco1	59.4 ± 0.5	-32.2 ± 0.5
N#CC#C/C=C/O	62.2 ± 0.5	1.8 ± 0.5
N#CC1=C=CCO1	65.8 ± 0.5	43.0 ± 0.5

* * *

Reactions of CC1(NCF)CC1
C=NC1(C)CC1.F	44.4 ± 0.5	16.5 ± 0.5
CC/C(C)=N/CF	64.0 ± 0.5	-9.2 ± 0.5
CC1([NH2+]CF)[CH-]C1	84.0 ± 0.5	78.7 ± 0.5
C=C1CC1.NCF	86.1 ± 0.5	31.3 ± 0.5
[CH2-]/[NH+]=C(/C)CCF	95.4 ± 2.1	27.1 ± 0.5